Addition: 6 computed examples (gas phase, no zero-point energy; relative to separate molecules; ±3 kJ/mol)

barrier, reaction energy in kJ/mol
CNC.N#CC1=CC(=O)NC1=O | C[NH+](C)C1C(=O)NC([O-])=C1C#N | 4 | -19
CC(=O)C1=CC(=O)NC1=O.Cl | CC(=O)C1=CC(=O)NC1(O)Cl | 78 | -1
COC1=CC(=O)NC1=O.NN | COC1=CC(O)(NN)NC1=O | 145 | -10
C=CO.N=C=NCC(N)=O | C=COC(=N)NCC(N)=O | 149 | -95
C=CO.CC#CCN=C=N | C=C=C(CN=C=N)C(C)O | 157 | -95
CN.O=C1C=C(C2CC2)C(=O)N1 | CN[C@H]1C(=O)NC(=O)[C@@H]1C1CC1 | 167 | -59